Isomers, calculated energies in kcal/mol (gas phase, no zero-point energy; best shapes found; machine-learned potential)

N#CC(=C=O)CC(=N)C(=O)Cl < C=[NH+]/C(N=C=C=C=O)=C(/[O-])Cl < O=C=C=C=NC1(C(=O)Cl)CN1 < N=C/C(=N\C=C=C=O)C(=O)Cl
0.0, 35.2 ± 0.8, 35.8 ± 0.8, 37.3 ± 0.8

C/C=C(\CC)C(C)=O < CCC1=C(OC)C1C < C/C=C(\[C]OC)CC
0.0, 58.1 ± 0.3, 65.4 ± 0.3